Calculated reaction energies (electronic energies, gas phase; relative to separate molecules; products apart, ions in contact; closed-shell steps only)

reaction, reaction energy (kJ/mol)
C/N=C1\CC1=S.COC1=CN1O>>C/N=C1\C[C@@]1(O)S[C@H]1N=C1OC,-384 ± 4
C/N=C1\CC1=S.COC1=CN1O>>CO[C@@]12SC3=C(C3)N(C)[C@@H]1N2O,-224 ± 4
Brc1ccncn1.N=C=C(O)CS>>N#C[C@@](O)(CS)[C@@]1(Br)C=CN=CN1,-143 ± 4
Brc1ccncn1.N=C=C(O)CS>>N=C(C(=O)CS)C1N=C(Br)C=CN1,-110 ± 4
Brc1ccncn1.N=C=C(O)CS>>O/C(CS)=C1/N[C@@H]2N=C[C@H]1C(Br)=N2,-77 ± 4
Brc1ccncn1.N=C=C(O)CS>>N#C[C@@](O)(CS)[C@@H]1CC(Br)=NC=N1,-115 ± 4
Brc1ccncn1.N=C=C(O)CS>>N#CC(O)(CS)N1C=CC(Br)=NC1,-79 ± 4
Brc1ccncn1.N=C=C(O)CS>>N=C(C(=O)CS)C1CN=CN=C1Br,-87 ± 4
CN1N=NS1.O=C=C(S)NO>>CN1SNN1C(=O)C(=S)NO,-85 ± 3
N=C1C=COCN1>>C=NC(=N)/C=C\O,31 ± 2
N=C1C=COCN1>>NC1=NCOC=C1,-12 ± 2
N=C1C=COCN1>>C=N.N=C=CC=O,168 ± 2
N=C1C=COCN1>>C=NC(=N)CC=O,53 ± 2
N=C1C=COCN1>>C=CC(=N)NC=O,-27 ± 2
N=C1C=COCN1>>C=COCNC#N,78 ± 2
C[Si](C)(Cl)CCl.FC1(F)CC1Cl>>CC(F)(F)[C@@H](Cl)C[Si@](C)(Cl)CCl,-185 ± 4
C#C/C(CC)=N\N1OO1.NC(=O)[SiH2]O>>C=C(OC(=N)[SiH2]O)/C(CC)=N\N1OO1,-80 ± 4
C#C/C(CC)=N\N1OO1.NC(=O)[SiH2]O>>CCC(=C=C[SiH](O)C(N)=O)NN1OO1,-148 ± 4
CN1CN[C@@H](N)[C@](N)(CO)O1>>C[NH+]([O-])CNC(N)C(=N)CO,110 ± 3
C=C(F)C(=S)Cl.CC#COBr>>CC(=C=O)S/C(Cl)=C(\F)CBr,-347 ± 3
COC(=O)CC(N)=O.[CH2-][S+](C)C>>CO/C([O-])=C/C(N)=O.C[S+](C)C,-41 ± 4
COC(=O)CC(N)=O.[CH2-][S+](C)C>>[CH2-][S+](C)COC(N)CC(=O)OC,67 ± 4
CB1O[C@@H](C)C(=N)[C@@]1(C)O>>C[BH-]1[O+]=C(C)C(=N)C1(C)O,138 ± 3
CB1O[C@@H](C)C(=N)[C@@]1(C)O>>C=CC(=N)C(C)(O)B(C)O,20 ± 3
CB1O[C@@H](C)C(=N)[C@@]1(C)O>>CCOB(C)C(C)(O)C#N,15 ± 3
CCN1C=C1.N=C1OC1O>>CCN1[C@@H]2[C@@H](O)C(=O)N[C@@H]21,-474 ± 3
CC1=NC(C)(C)C1(O)S>>CC1=NC(C)(C)C1=S.O,38 ± 3
CC1=NC(C)(C)C1(O)S>>CC1=NC(C)(C)C1=O.S,36 ± 3
CC1=NC(C)(C)C1(O)S>>CC1(C)N[C@@]2(C)S[C@@]12O,19 ± 3
CC1=NC(C)(C)C1(O)S>>C/C(=N/C(C)C)C(O)=S,-48 ± 3
CC1=NC(C)(C)C1(O)S>>C/C=N/C(C)(C)C(O)=S,-50 ± 3